Computed reactions, easiest found (gas phase, no zero-point energy; from a machine-learned potential, ±0.03 eV)

reaction, reaction energy, barrier (eV)
C=CC(c1ccco1)S(C)=O>>CSOC/C=C\c1ccco1,+0.06,1.04
C=CC(c1ccco1)S(C)=O>>[CH2-]/C=C(\c1ccco1)[S+](C)O,+0.88,2.06
C=CC(c1ccco1)S(C)=O>>C=CC(c1ccco1)[S+]([CH2-])O,+1.27,2.27
C=CC(c1ccco1)S(C)=O>>CS(=O)C1(c2ccco2)CC1,+0.09,3.05
C=CC(c1ccco1)S(C)=O>>C=C/C(=C1/C=CCO1)S(C)=O,+0.39,3.78